Computed reactions, easiest found (gas phase, electronic energies; products apart; from a machine-learned potential, ±0.3 kcal/mol)

From C=CCC1C=CC=C1
1. C=CCC1=CC=CC1; Ea = 27.7 kcal/mol; ΔE -2.3 kcal/mol
2. C1=C[C@H]2C[C@@H]3C[C@H]2[C@H]13; Ea = 35.3 kcal/mol; ΔE 2.4 kcal/mol
3. C=C1C[C@H]2CC=C[C@@H]12; Ea = 65.2 kcal/mol; ΔE 5.0 kcal/mol
4. C1=CCC=C1.C=C=C; Ea = 66.2 kcal/mol; ΔE 34.3 kcal/mol